Computed reactions, easiest found (electronic energies, gas phase; reactants and products apart; ±1.8 kJ/mol)

reaction, reaction energy, barrier (kJ/mol)
C#CCC.F>>C=C(F)CC  -116  193
C#CCC.F>>CC/C=C/F  -97  219
C#CCC.F>>C.C#CCF  55  436
C#CC(=O)O.F>>OC(O)=C=CF  50  141
C#CC(=O)O.F>>C#CC(O)(O)F  13  155
C#CC(=O)O.F>>O=C(O)/C=C/F  -134  212
C#CC(=O)O.F>>C=C(F)C(=O)O  -123  221
C#CF.F>>C=C(F)F  -194  184
C#CF.F>>F/C=C/F  -151  223
C#CC(=C)C.F>>C#CC(C)(C)F  -52  197
C#CC(=C)C.F>>C=C(C)C(=C)F  -118  199
C#CC(=C)C.F>>C=C(C)/C=C/F  -107  217
C#CC(=C)C.F>>C#CC(C)CF  -40  224
C#CC(=C)C.F>>C=C=C(C)CF  -46  235
C#CC(=C)C.F>>CC(C)=C=CF  -39  239